Computed reactions, easiest found (electronic energies, gas phase; reactants and products apart; machine-learned potential, ±0.7 kcal/mol)

Start: CC1(C)[C@H](O)[C@]1(C)C(P)=S

| product | barrier (kcal/mol) | reaction energy (kcal/mol) | kind |
|---|---|---|---|
| C/C(=C(/P)S)C(C)(C)C=O | 33 | -10 |  |
| CC1(C)[C@H](O)[C@]1(C)C(=P)S | 37 | 1 | [1,3] hydrogen shift |
| CC(=C=S)C(C)(C)C=O.P | 60 | 10 |  |
| C[C@@H]1[C@@H](O)C1(C)C.P=C=S | 75 | 19 |  |

* * *

Start: N=CCC=O.c1ccoc1

| product | barrier (kcal/mol) | reaction energy (kcal/mol) | kind |
|---|---|---|---|
| O=CC[C@H]1N[C@H]2C=C[C@@H]1O2 | 27 | -4 | [4+2] cycloaddition |
| N=C/C=C/OC1C=COC1 | 40 | 4 | addition |
| O=C/C=C/NC1CC=CO1 | 43 | -13 | addition |
| N=C(CC=O)C1C=CCO1 | 57 | -8 | addition |